Isomers by computed energy, kcal/mol (gas phase, electronic energies; best shapes found; machine-learned potential, ±0.7 kcal/mol)

| isomer | energy |
|---|---|
| CC(=O)O[C@H](N)[C@H]1NC[SiH2]O1 | 0.0 |
| CC(=O)OC(N)C(=O)NC[SiH3] | 16.8 |
| C[C@]1(O)O[C@H](N)C(=O)N1C[SiH3] | 23.3 |
| CC(=O)N(C[SiH3])C(=O)C(N)O | 26.0 |

---

| isomer | energy |
|---|---|
| CC(=O)NCNC(=O)C(N)C(F)F | 0.0 |
| C=C(O)NCNC(=O)C(N)C(F)F | 28.2 |
| C[C@]1(O)NCN1C(=O)[C@H](N)C(F)F | 35.4 |
| CC(=O)N1CN[C@]1(O)[C@@H](N)C(F)F | 35.8 |

---

| isomer | energy |
|---|---|
| N[C@@H]1C(=O)N(CS)C[C@@H]1O | 0.0 |
| CC(=O)C(N)C(=O)NCS | 1.5 |
| N[C@H](C(=O)NCS)[C@@H]1CO1 | 28.3 |
| N[C@H](/C(O)=N\CS)[C@@H]1CO1 | 47.4 |
| N/C(=C(/O)NCS)C1CO1 | 53.2 |

---

| isomer | energy |
|---|---|
| CCC(C)(F)N(O)C#N | 0.0 |
| C[C@H]1N[C]N(O)[C@]1(C)F | 13.6 |
| CCC(C)(F)N([O-])C#[NH+] | 30.1 |
| CCC(C)(F)[NH+]([O-])C#N | 34.0 |